Computed activation energies (gas phase, no zero-point energy; relative to separate molecules; closed-shell steps only)

{"reactant": "C=C(C)C1(C)NC1=C", "reactions_kcal_mol": [{"product": "C=C(C)C1(C)CC1=N", "barrier": 27, "error": 2, "type": "[1,3] shift of a group"}, {"product": "C=C1CC(C)=C(C)N1", "barrier": 49, "error": 1, "type": "[1,3] shift of a group"}, {"product": "C=C=NC(C)C(=C)C", "barrier": 58, "error": 1}, {"product": "C=C/N=C(\\C)C(=C)C", "barrier": 70, "error": 1}]}
{"reactant": "N[C@H]1OCN(S)[C@@H](O)O1", "reactions_kcal_mol": [{"product": "N=COCN(S)C(O)O", "barrier": 45, "error": 1}, {"product": "NC(O)OCN(S)C=O", "barrier": 55, "error": 1}, {"product": "N=COC(O)N(S)CO", "barrier": 63, "error": 1}]}
{"reactant": "NC1(C(=S)Br)COC1", "reactions_kcal_mol": [{"product": "C=[O+]C/C(N)=C(\\[S-])Br", "barrier": 32, "error": 2, "type": "ring opening"}, {"product": "Br.S=C1NC12COC2", "barrier": 43, "error": 1, "type": "loss of hydrogen bromide"}, {"product": "C=O.NC1=C(Br)SC1", "barrier": 56, "error": 1, "type": "loss of formaldehyde"}, {"product": "[NH3+]C1(C(=S)Br)[CH-]OC1", "barrier": 71, "error": 1, "type": "[1,3] hydrogen shift"}]}
{"reactant": "CC(=O)O/C(C)=N\\[N+]#N", "reactions_kcal_mol": [{"product": "CC#[O+].CN=C=O.N#N", "barrier": 22, "error": 1}, {"product": "CC(O)(CC#[O+])N=[N+]=[N-]", "barrier": 124, "error": 1}]}
{"reactant": "CC1CP1O.OCSC#CF", "reactions_kcal_mol": [{"product": "CC1CP1O/C(F)=C/SCO", "barrier": 33, "error": 1, "type": "addition"}]}
{"reactant": "C#CC1(N)CCO1", "reactions_kcal_mol": [{"product": "C#CC(=C)N.C=O", "barrier": 41, "error": 1, "type": "retro-[2+2] cycloaddition"}, {"product": "NC1=C=COCC1", "barrier": 53, "error": 1, "type": "[1,3] shift of a group"}, {"product": "C#CC(N)=O.C=C", "barrier": 55, "error": 1, "type": "retro-[2+2] cycloaddition"}, {"product": "C#CC1=CCO1.N", "barrier": 74, "error": 1, "type": "loss of ammonia"}]}
{"reactant": "C/C=C1/CC(F)O1", "reactions_kcal_mol": [{"product": "C[C@H]1C(=O)C[C@@H]1F", "barrier": 56, "error": 2, "type": "[1,3] shift of a group"}, {"product": "C=CF.CC=C=O", "barrier": 63, "error": 1, "type": "retro-[2+2] cycloaddition"}, {"product": "C/C=C1/C=CO1.F", "barrier": 64, "error": 1, "type": "loss of hydrogen fluoride"}, {"product": "C=C=CC.O=CF", "barrier": 65, "error": 1, "type": "retro-[2+2] cycloaddition"}, {"product": "CCC1=[O+][C-](F)C1", "barrier": 79, "error": 1, "type": "[1,4] hydrogen shift"}, {"product": "CC=C=CC(O)F", "barrier": 91, "error": 1}]}
{"reactant": "C=C1CCC(BC)O1", "reactions_kcal_mol": [{"product": "BC.C=C1CC=CO1", "barrier": 32, "error": 1}, {"product": "C=C1CCCB(C)O1", "barrier": 34, "error": 1}, {"product": "C=CCCC1OB1C", "barrier": 56, "error": 1}, {"product": "C/B=C/CCC(C)=O", "barrier": 60, "error": 1}, {"product": "C/[BH-]=C1/CCC(C)=[O+]1", "barrier": 71, "error": 1, "type": "[1,4] hydrogen shift"}]}
{"reactant": "F/C(Br)=C1\\NCCS1", "reactions_kcal_mol": [{"product": "FC(Br)=C=NCCS", "barrier": 75, "error": 1}, {"product": "F/C(Br)=C1\\[NH2+]C[CH-]S1", "barrier": 77, "error": 1, "type": "hydrogen shift"}, {"product": "C=CNC(=S)C(F)Br", "barrier": 84, "error": 1}]}
{"reactant": "NOC(O)CCF", "reactions_kcal_mol": [{"product": "NO.O=CCCF", "barrier": 51, "error": 1}, {"product": "C=CC(O)ON.F", "barrier": 64, "error": 1, "type": "loss of hydrogen fluoride"}, {"product": "F.OC1CCNO1", "barrier": 67, "error": 1, "type": "loss of hydrogen fluoride"}, {"product": "NO/C=C/CF.O", "barrier": 67, "error": 1, "type": "loss of water"}]}
{"reactant": "CN(S)C(O)=S.CS/N=C(\\C)N", "reactions_kcal_mol": [{"product": "CN(S)C(=O)[S-].CSNC(C)=[NH2+]", "barrier": -14, "error": 1, "type": "hydrogen transfer between molecules"}, {"product": "CSN(C(C)=[NH2+])C(O)([S-])N(C)S", "barrier": 15, "error": 1, "type": "addition"}]}
{"reactant": "B/C(C)=C(\\C)F.CCONC#N", "reactions_kcal_mol": [{"product": "B[C@H](C)[C@@](C)(F)N=C=NOCC", "barrier": 30, "error": 1, "type": "addition"}, {"product": "BC(=C)C(C)(F)/N=C/NOCC", "barrier": 38, "error": 1, "type": "addition"}]}